Easiest reactions found, calculated (electronic energies, gas phase; products apart; closed-shell steps only; ±0.5 kcal/mol)

**CCCC(O)CCl**
- C=C(O)CCC.Cl: barrier 64.0 kcal/mol, energy change 14.6 kcal/mol
- CCC/C=C/Cl.O: barrier 72.4 kcal/mol, energy change 15.8 kcal/mol
- CC/C=C/CCl.O: barrier 73.8 kcal/mol, energy change 14.9 kcal/mol
- CCC/C=C\Cl.O: barrier 75.1 kcal/mol, energy change 15.3 kcal/mol
- CC/C=C\CCl.O: barrier 76.4 kcal/mol, energy change 16.2 kcal/mol
- CCCC=O.CCl: barrier 94.2 kcal/mol, energy change 16.4 kcal/mol
- CCC.O=CCCl: barrier 94.2 kcal/mol, energy change 18.7 kcal/mol